Calculated reactions, lowest barriers found (electronic energies, gas phase; reactants and products apart; closed-shell steps only; machine-learned potential)

reaction, barrier, reaction energy (kJ/mol)
C[C@@]1(O)C(=O)[C@H]1CO>>CC(=O)/C(O)=C\CO,44 ± 1,-132 ± 1
C[C@@]1(O)C(=O)[C@H]1CO>>C/C(O)=C\CO.[C-]#[O+],132 ± 1,-109 ± 1
C=C1S[C@@H]1[C@@H](OC)[Si@@H](C)Cl>>CO[C@H](/C=C1\CS1)[Si@@H](C)Cl,155 ± 9,1 ± 3
C=C1S[C@@H]1[C@@H](OC)[Si@@H](C)Cl>>CO/C=C/C(=S)C[SiH](C)Cl,209 ± 3,-98 ± 3
C=C1S[C@@H]1[C@@H](OC)[Si@@H](C)Cl>>C=C=C(S)[C@@H](OC)[Si@@H](C)Cl,267 ± 9,32 ± 3
C=C1S[C@@H]1[C@@H](OC)[Si@@H](C)Cl>>C=C1S/C1=C/[SiH](C)Cl.CO,301 ± 3,67 ± 3
BrCC1CCCCO1>>Br.C=C1CCCCO1,244 ± 2,78 ± 2
BrCC1CCCCO1>>BrC1CCCCCO1,289 ± 2,3 ± 2
BrCC1CCCCO1>>BrC1CCCCOC1,290 ± 3,19 ± 2
BrCC1CCCCO1>>OCCCC/C=C\Br,301 ± 2,69 ± 2
BrCC1CCCCO1>>OCCCC/C=C/Br,301 ± 2,71 ± 2
BrCC1CCCCO1>>C=CCCC(O)CBr,343 ± 2,56 ± 2
BrCC1CCCCO1>>OCCC/C=C/CBr,345 ± 2,55 ± 2
BrCC1CCCCO1>>O=CCCCCCBr,366 ± 9,14 ± 2
BrCC1CCCCO1>>CCCCC(=O)CBr,385 ± 9,-1 ± 2
C#CCC1CCCCC1>>C1=CCCCC1.C=C=C,261 ± 2,103 ± 2
C#CCC1CCCCC1>>C1=C(C2CCCCC2)C1,421 ± 2,78 ± 2
C=NC(C)(C)N.Cn1c(=S)[pH]oon1O>>CN(p1oon(O)n(C)c1=S)C(C)(C)N,205 ± 4,-140 ± 4
C[C@@H]1C=N[C@@H]1O>>C/C=C\N=C\O,111 ± 2,-75 ± 2
C[C@@H]1C=N[C@@H]1O>>C/C=C/N=C\O,163 ± 2,-61 ± 2
C[C@@H]1C=N[C@@H]1O>>CC(C=N)C=O,212 ± 9,-65 ± 2
C=C[C@@H]([SiH3])[C@@](C)(O)C(F)F>>C/C=C\[SiH3].CC(=O)C(F)F,198 ± 3,65 ± 3
C=C[C@@H]([SiH3])[C@@](C)(O)C(F)F>>C[C@@H]1O[C@@](C)(C(F)F)[C@@H]1[SiH3],291 ± 3,19 ± 3
C=C[C@@H]([SiH3])[C@@](C)(O)C(F)F>>C=CC([SiH3])C(=C)C(F)F.O,315 ± 3,73 ± 3
C=C[C@@H]([SiH3])[C@@](C)(O)C(F)F>>C[C@@]1(C(F)F)OCC[C@H]1[SiH3],318 ± 3,-38 ± 3
C=C[C@@H]([SiH3])[C@@](C)(O)C(F)F>>C=CC[SiH3].CC(=O)C(F)F,369 ± 3,66 ± 3
C=C[C@@H]([SiH3])[C@@](C)(O)C(F)F>>C.C=CC([SiH3])C(=O)C(F)F,382 ± 3,63 ± 3
C=C[C@@H]([SiH3])[C@@](C)(O)C(F)F>>C=CC([SiH3])C(C)=O.FCF,407 ± 3,55 ± 3
CC1(C)CCOC1(O)C=O>>CC(C)(CCO)C(=O)C=O,183 ± 2,35 ± 2
CC1(C)CCOC1(O)C=O>>CC1(C)CCOC1=O.[C-]#[O+].[H][H],256 ± 2,46 ± 2
CC1(C)CCOC1(O)C=O>>CC1(C)CCOC1=C=O.O,330 ± 2,134 ± 2
CC1(C)CCOC1(O)C=O>>C=CC(C)(C)C(O)(O)C=O,355 ± 2,41 ± 2
CC1(C)CCOC1(O)C=O>>CC(C)CCOC(=O)C=O,363 ± 2,2 ± 2